Calculated reactions, lowest barriers found (electronic energies, gas phase; relative to separate molecules; ±0.8 kcal/mol)

reaction, barrier, reaction energy (kcal/mol)
C#N.c1c[nH]c(-c2cccs2)c1 -> C1=C[C@@H]2C=N[C@@H]3C=CSC3=C2N1 | 40.3 | 15.6
C#N.c1c[nH]c(-c2cccs2)c1 -> N=CC1C=NC(c2cccs2)=C1 | 47.3 | 7.0
C#N.c1c[nH]c(-c2cccs2)c1 -> N#C[C@@H]1C=C[C@@H](c2ccc[nH]2)S1 | 49.5 | -2.6
C#N.c1c[nH]c(-c2cccs2)c1 -> N#CC1C=CN/C1=C1/CC=CS1 | 53.2 | 12.8
C#N.c1c[nH]c(-c2cccs2)c1 -> C=NC1C=NC(c2cccs2)=C1 | 62.8 | 17.2
C#N.c1c[nH]c(-c2cccs2)c1 -> N=Cn1cccc1-c1cccs1 | 67.4 | -11.0
C#N.C=CCc1ccc[nH]1 -> N=CC/C=C\c1ccc[nH]1 | 35.1 | -11.0
C#N.C=CCc1ccc[nH]1 -> C=CC[C@@]12C=C[C@@H](N=C1)N2 | 36.0 | 22.1
C#N.C=CCc1ccc[nH]1 -> C=C/C=C1\NC=CC1C=N | 40.2 | 7.0
C#N.C=CCc1ccc[nH]1 -> C=NC/C=C\c1ccc[nH]1 | 43.2 | -7.2
C#N.C=CCc1ccc[nH]1 -> C=CCC1=NC=CC1C=N | 49.1 | 6.8
C#N.C=CCc1ccc[nH]1 -> C=CCC1=CC(C=N)C=N1 | 49.3 | 7.5